[1,3] hydrogen shift, calculated (electronic energies, gas phase; closed-shell steps only)

(reaction energy, barrier; eV)
CC(=O)CNC(=S)NO → CC(=O)C[NH2+]/C([S-])=N/O: +0.86 ± 0.03, 1.92 ± 0.03
C[Si](C)(C)NC(=S)Nc1ccccc1 → C[Si](C)(C)[NH2+]/C([S-])=N/c1ccccc1: +1.21 ± 0.04, 2.07 ± 0.04
S=C(NCl)Nc1ccc(Cl)cc1 → S=C(/N=C1\C=CC(Cl)=CC1)NCl: +1.26 ± 0.04, 3.77 ± 0.04
NC(=S)NF → N/C(S)=N\F: +0.17 ± 0.02, 1.37 ± 0.02
N=C(CS)CC(N)S → N=C(CS)CC([NH3+])[S-]: +0.85 ± 0.03, 1.39 ± 0.02
[SiH3]NC(=S)NCc1ccccc1 → [SiH3][NH2+]/C([S-])=N/Cc1ccccc1: +1.42 ± 0.04, 2.30 ± 0.04
C=CNC(=S)NC=O → C=CN/C(S)=N\C=O: +0.83 ± 0.02, 1.65 ± 0.02
CC#CNC(=S)NCC(=O)O → CC#C/N=C(\[S-])[NH2+]CC(=O)O: +1.08 ± 0.03, 2.01 ± 0.03
CC(=O)NNC(N)=S → CC(=O)N[NH2+]C(=N)[S-]: +1.04 ± 0.02, 2.07 ± 0.02
NC(=S)NC=O → N/C(S)=N\C=O: +0.66 ± 0.02, 1.58 ± 0.02
CC(=O)NC(=S)N[Si](C)(C)C → CC(=O)/N=C(/S)N[Si](C)(C)C: +0.72 ± 0.03, 1.55 ± 0.03
C=CNC(=S)NC(F)(F)F → C/C=N/C(=S)NC(F)(F)F: +0.09 ± 0.03, 3.03 ± 0.03
C[Si](C)(C)NC(N)=S → C[Si](C)(C)[NH2+]C(=N)[S-]: +1.26 ± 0.02, 2.19 ± 0.02
NC(=S)Nc1ccccc1 → N/C(S)=N\c1ccccc1: +0.52 ± 0.03, 1.54 ± 0.03
C=CNC(=S)Nc1ccc(N)cc1 → C=C[NH2+]/C([S-])=N/c1ccc(N)cc1: +1.25 ± 0.04, 1.94 ± 0.04